Isomers, calculated energies in kJ/mol (gas phase, electronic energies; best shapes found; from a machine-learned potential)

CC(CC=O)CC(F)F < CC(C)C(C=O)C(F)F < C[C@H]1C[C@@H](O)[C@@H]1C(F)F
0, 8 ± 3, 42 ± 3

C/N=C1\SC(C)C1=O < CNC1=C([O-])CC=[S+]1 < C=CSC(=C=O)NC < C/C=[S+]\C(=C=O)[N-]C
0, 99 ± 3, 120 ± 2, 272 ± 9

NCC1=C2CCN=C2[N-][NH2+]1 < NCC#CCCN=C=NN < NC/C=C1\CC1N=C=NN < NCC#CCCN=C1NN1
0, 71 ± 3, 115 ± 3, 141 ± 3

C[C@H]1CN[C@](C)([SiH3])OC1 < C/C([SiH3])=N/CC(C)CO < C=C(C)CNC(C)(O)[SiH3] < C=C([SiH3])OCC(C)CN < CC(=[SiH2])NCC(C)CO < C[C@H]1C[NH2+][C@](C)([SiH2-])OC1
0, 20 ± 3, 40 ± 3, 52 ± 3, 108 ± 3, 183 ± 3

[O-]C1=C2OCC=C2[S+]=N1 < OC12N=S1C2=C=C1CO1 < C(#CC12N=S1O2)C1CO1 < O=C(C#CC1CO1)N=S < [O-]C1=N[S+]2COC2C#C1 < [O-]C(=C=C=C1CO1)N=[SH+]
0, 166 ± 9, 195 ± 9, 200 ± 9, 213 ± 9, 326 ± 9

NNC1=NN=CCC1 < N/N=C1\CCCN=N1 < N/N=C1\CCC=[NH+][N-]1
0, 35 ± 2, 70 ± 2